Calculated reaction energies (gas phase, no zero-point energy; products apart; closed-shell steps only; ±0.5 kcal/mol)

reaction, reaction energy (kcal/mol)
C#COC1=C[C@H]2C[C@@H]1S2 >> C#CO[C@@]12C=CC[C@@H]1S2  -24.0
C#COC1=C[C@H]2C[C@@H]1S2 >> C#COC1=CC[C@H]2S[C@@H]12  -25.8
C[C@H](S)[C@H](C)CS >> C=CC(C)CS.S  20.9
C[C@H](S)[C@H](C)CS >> C=C(C)C(C)S.S  17.9
C[C@H](S)[C@H](C)CS >> CC=S.CCCS  22.1
C[C@H](S)[C@H](C)CS >> C=S.CCC(C)S  26.5
C[C@H](S)[C@H](C)CS >> CC(C)C(S)CS  -0.1
C[C@H](S)[C@H](C)CS >> CC(CS)CCS  1.1